Computed activation energies (gas phase, no zero-point energy; relative to separate molecules; ±3 kJ/mol)

From C=C/C=C/C(N)=O.C=[N+](C)[O-]

| product | barrier (kJ/mol) | kind |
|---|---|---|
| C=C[C@H]1CN(C)O[C@@H]1C(N)=O | 43 | [3+2] cycloaddition |
| C[N+]1([O-])CCC=CC1C(N)=O | 66 | [4+2] cycloaddition |
| C=C/C=C/C(=O)NCN(C)O | 120 | addition |
| C=C/C=C/C(=O)O[N+](=C)[CH2-].N | 224 |  |
| C=C/C=C/C(=O)ON.C=NC | 298 |  |
| C=C/C=C/C(=O)NC.C=NO | 307 |  |

* * *

From C=CC/C=C\C.C=COC

| product | barrier (kJ/mol) | kind |
|---|---|---|
| C=C/C=C/[C@H](C)[C@@H](C)OC | 160 | addition |
| C=C/C=C/C(C)CCOC | 185 | addition |